Loss of ketene: 7 computed examples (gas phase, electronic energies; products apart, ions in contact; closed-shell steps only; machine-learned potential)

barrier, reaction energy in kcal/mol
CC(=O)O[S+](C)C1CO1 → C=C=O.C[S+](O)C1CO1: 27.3 ± 0.6, 24.3 ± 0.6
C=C(O)C1(C(C)CF)C=C1 → C=C=O.CC(CF)C1=CC1: 42.4 ± 0.7, 16.4 ± 0.7
CC(=O)OC1=CC1C → C=C=O.CC1CC1=O: 58.1 ± 0.4, 12.3 ± 0.3
CC(=O)OC1=CC1C → C=C=O.CC1C=C1O: 67.5 ± 0.4, 34.4 ± 0.3
C=COC(F)=C=C=O → C=C=O.O=CC#CF: 73.5 ± 0.6, 39.5 ± 0.6
CCC(CN)CC=O → C=C=O.CCCCN: 81.4 ± 0.6, 22.9 ± 0.6
CC(=O)C(N)C(C)(C)C → C=C=O.CC(C)(C)CN: 86.4 ± 0.6, 28.4 ± 0.6